[R]C#N with hydrazoic acid (addition): calculated barriers for 5 substituents R (gas phase, electronic energies; relative to separate molecules; lowest routes found; ±0.5 kcal/mol)

R = methyl: CC#N.[N-]=[N+]=N → CC(=N)N=[N+]=[N-]

barrier, kcal/mol
CC#N.[N-]=[N+]=N → CC(=N)N=[N+]=[N-]: 23.1
N#CCF.[N-]=[N+]=N → [N-]=[N+]=NC(=N)CF: 21.9
C#N.[N-]=[N+]=N → [N-]=[N+]=NC=N: 24.7
CS(=O)(=O)C#N.[N-]=[N+]=N → CS(=O)(=O)C(=N)N=[N+]=[N-]: 23.1
N#CC(N)=O.[N-]=[N+]=N → [N-]=[N+]=NC(=N)C(N)=O: 21.0